Loss of ethylene, calculated (gas phase, no zero-point energy; products apart; closed-shell steps only; machine-learned potential)

barrier, reaction energy in kcal/mol
- CCSC#CC#CC(C)O → C=C.CC(O)C#CC=C=S: 44.3 ± 0.7, 18.3 ± 0.7
- CCCC(N)=C=C(C)CC → C=C.C=C(N)/C=C(/C)CC: 50.2 ± 0.7, 13.7 ± 0.7
- C=NC(CC)C(=C)OC → C=C.C=N/C=C(\C)OC: 60.0 ± 0.6, 22.6 ± 0.6
- CCC/C(=C\NC)C(Cl)OC → C=C.C=C(CNC)C(Cl)OC: 64.8 ± 0.8, 31.7 ± 0.8
- CCC(C)(CN)/N=C/O → C/C(CN)=N/CO.C=C: 66.6 ± 0.6, 38.0 ± 0.7
- CC/C=N/CC → C=C.C=NCC: 84.9 ± 2.0, 31.1 ± 0.4